Isomers by computed energy, kcal/mol (gas phase, electronic energies; best shapes found; from a machine-learned potential, ±0.6 kcal/mol)

CCP1[C@@H]2CC[C@H]1C(=O)C2  0
C=C1C(=O)CC(C)P1CC  10
CC1CC(O)=C2CCCP21  10
C=C1P2CC[C@@]1(O)C[C@@H]2C  11
C=C(C)P(CC)C(=C)C=O  32
C=CCC(=O)/C(C)=P\CC  35
C=CP(CC)C(=C)C(=C)O  41

CN1CC(=O)C(N)=C1F  0
CC1(F)N=COC=C1N  0
CC1N=C(F)C(N)=CO1  4
C/N=C(F)/C(N)=C\C=O  7
CN1C(F)=C(N)[C@@H]2O[C@@H]21  33

CCC1(NBr)COCO1  0
COCOCC(=N)CBr  0
COCOC/C(C)=N\Br  13
C=C(COCOC)NBr  26

CCC1=C(N)CNC=N1  0
CCC1=NCNCC1=N  6
CC/C(C#N)=N/CNC  15
CCC1=NCN2CC12N  18
C=NCC(=N)C(=N)CC  18
C=NC/N=C(\C=N)CC  30